Lowest calculated barriers found (gas phase, electronic energies; products apart, ions in contact; closed-shell steps only)

reaction, reaction energy, barrier (kcal/mol)
NC1CCC(=O)C1>>N.O=C1C=CCC1,+11.3 ± 0.5,57.5 ± 0.5
NC1CCC(=O)C1>>C=C(O)CCC=N,+19.5 ± 0.5,64.1 ± 0.5
NC1CCC(=O)C1>>C=C(O)C/C=C/N,+24.4 ± 0.5,71.6 ± 0.5
NC1CCC(=O)C1>>N.O=C1CC=CC1,+15.6 ± 0.5,73.7 ± 0.5
NC1CCC(=O)C1>>O[C@]12CC[C@H](C1)N2,+24.5 ± 0.5,74.0 ± 0.5
NC1CCC(=O)C1>>NC1CC=C(O)C1,+12.7 ± 0.5,75.9 ± 0.5
NC1CCC(=O)C1>>NC1C=C(O)CC1,+11.7 ± 0.5,77.0 ± 0.5
NC1CCC(=O)C1>>CCC(N)C=C=O,+22.0 ± 0.5,89.0 ± 0.5
NC1CCC(=O)C1>>CC(N)CC=C=O,+21.1 ± 0.5,90.1 ± 0.5
NC1CCC(=O)C1>>CC(=O)CCC=N,+9.6 ± 0.5,98.6 ± 0.5
NC1CCC(=O)C1>>CCC(=O)CC=N,+12.4 ± 0.5,100.9 ± 0.5
CCN/N=C(/C)C#N>>C=C.CC(C#N)N=N,+33.1 ± 0.6,61.6 ± 0.6
CCN/N=C(/C)C#N>>CC/N=N/C(C)C#N,+5.7 ± 0.6,67.0 ± 0.6
CCN/N=C(/C)C#N>>C=C(C#N)NNCC,+13.1 ± 0.6,71.1 ± 0.6
CCN/N=C(/C)C#N>>CCN=C=C(C)N=N,+29.9 ± 0.6,83.8 ± 0.6
CCN/N=C(/C)C#N>>C/C(C#N)=N/N.C=C,+22.6 ± 0.6,84.7 ± 0.6
COC/[N+](C)=C\C(C)C>>C=[N+](C)C=C(C)C.CO,+11.8 ± 0.6,41.5 ± 0.6
COC/[N+](C)=C\C(C)C>>C=O.C=[N+](C)CC(C)C,+7.1 ± 0.6,45.5 ± 0.6
COC/[N+](C)=C\C(C)C>>C=CC.C=[N+](C)COC,+29.0 ± 0.6,91.1 ± 0.6
COC/[N+](C)=C\C(C)C>>CC1C=[N+](C)CC1.CO,-13.3 ± 0.6,93.4 ± 2.1
COC/[N+](C)=C\C(C)C>>C=O.CC(C)C=[N+](C)C,-0.3 ± 0.6,105.9 ± 2.1
CC1=N[C]CC1(F)[SiH3]>>C=C=N/C(C)=C(/F)[SiH3],-37.8 ± 2.1,16.7 ± 2.1
CC1=N[C]CC1(F)[SiH3]>>CC1=NC=CC1(F)[SiH3],-59.8 ± 2.1,20.8 ± 2.1